Computed reactions, easiest found (gas phase, electronic energies; products apart; closed-shell steps only; machine-learned potential)

**C=C(C)C(O)/N=C(\N)OC**
  C=C(C)C(O)NC(=N)OC   ΔE = 0.1 ± 0.7 kcal/mol, barrier 54.2 ± 0.7 kcal/mol
  COC(=N)/N=C(/O)C(C)C   ΔE = -11.0 ± 0.7 kcal/mol, barrier 65.5 ± 0.7 kcal/mol

* * *

**C[C@@]12C[C@@H]1C2(Cl)Cl**
  CC1=C(Cl)C(Cl)C1   ΔE = -22.3 ± 0.5 kcal/mol, barrier 41.1 ± 0.5 kcal/mol
  C=CC(C)=C(Cl)Cl   ΔE = -23.9 ± 0.5 kcal/mol, barrier 45.3 ± 0.5 kcal/mol
  C=C(C)C=C(Cl)Cl   ΔE = -21.8 ± 0.5 kcal/mol, barrier 48.2 ± 0.5 kcal/mol
  C[C@@]1(Cl)[C@H]2C[C@]21Cl   ΔE = 3.3 ± 0.5 kcal/mol, barrier 75.2 ± 0.5 kcal/mol

* * *

**NNC(=O)N=C=CF**
  N=N.O=C=N/C=C/F   ΔE = 5.0 ± 0.6 kcal/mol, barrier 40.4 ± 0.6 kcal/mol
  N#CCF.NN=C=O   ΔE = -5.0 ± 0.6 kcal/mol, barrier 42.5 ± 0.6 kcal/mol
  NN/C(O)=N/C#CF   ΔE = 24.4 ± 0.6 kcal/mol, barrier 47.9 ± 0.6 kcal/mol
  N/N=C(\[O-])[NH+]=C=CF   ΔE = 30.8 ± 2.1 kcal/mol, barrier 50.4 ± 0.6 kcal/mol
  N=C=CF.O=C1NN1   ΔE = 45.5 ± 0.6 kcal/mol, barrier 78.5 ± 0.6 kcal/mol

* * *

**COC/C(C)=[NH+]\[B-](F)(F)F**
  C=C(C)[NH2+][B-](F)(F)F.C=O   ΔE = 16.5 ± 0.7 kcal/mol, barrier 60.3 ± 0.7 kcal/mol
  CO/C=C(\C)[NH2+][B-](F)(F)F   ΔE = 6.5 ± 0.7 kcal/mol, barrier 88.1 ± 0.7 kcal/mol
  C.C/C(C=O)=[NH+]/[B-](F)(F)F   ΔE = 4.8 ± 0.7 kcal/mol, barrier 89.7 ± 2.1 kcal/mol
  C.COCC#N.FB(F)F   ΔE = 32.1 ± 0.7 kcal/mol, barrier 105.1 ± 0.7 kcal/mol

* * *

**CC/C=C1/OC1F**
  CC/C=C\C(=O)F   ΔE = -46.3 ± 0.5 kcal/mol, barrier 54.8 ± 0.6 kcal/mol
  CC/C=C/C(=O)F   ΔE = -48.0 ± 0.5 kcal/mol, barrier 64.7 ± 2.1 kcal/mol

* * *

**CC/C(=C/P)OC(C)C**
  C=CC.CCC(=O)CP   ΔE = 5.8 ± 0.6 kcal/mol, barrier 45.2 ± 0.6 kcal/mol
  C=CC.CC/C(O)=C/P   ΔE = 13.4 ± 0.6 kcal/mol, barrier 63.9 ± 0.6 kcal/mol
  CCC(=O)C(P)C(C)C   ΔE = -18.7 ± 0.6 kcal/mol, barrier 70.2 ± 2.1 kcal/mol
  CC(C)O.CC=C=CP   ΔE = 30.5 ± 0.6 kcal/mol, barrier 84.7 ± 0.6 kcal/mol